Loss of hydrogen sulfide, calculated reaction energy (gas phase, no zero-point energy; products apart; closed-shell steps only; ±3 kJ/mol)

(reaction energy; kJ/mol)
CC(C)=C(O)C(O)S>>CC(C)=C(O)C=O.S  16
CC(C)SC#CCCS>>C=CC#CSC(C)C.S  83
C[C@H]1CSC[C@@H](S)C1>>CC1CC=CSC1.S  84
C/C(S)=C(/N)C(C)CO>>C=C=C(N)C(C)CO.S  154
CN(O)/C(S)=N/N>>CN([O-])C#[N+]N.S  209
C[C@H]1NCCS[C@]1(F)S>>CC1=C(F)SCCN1.S  85
C=C(C)[C@H]1CC[C@@H](S)CS1>>C=C(C)C1CCC=CS1.S  83
C=CC(/C=C(\O)S)CO>>C=CC(C=C=O)CO.S  64
O=C1COCC1(O)S>>O=C1COC=C1O.S  45
CC(C)=C(O)C(O)S>>C=C(C)/C(O)=C\O.S  93